Calculated reaction energies (gas phase, electronic energies; products apart; closed-shell steps only; ±0.8 kcal/mol)

{"reactant": "CCC(C)(C)ON(C)C(C)O", "reactions_kcal_mol": [{"product": "CC=O.CCC(C)(C)ONC", "reaction_energy": 18, "type": "loss of acetaldehyde"}, {"product": "C=CO.CCC(C)(C)ONC", "reaction_energy": 27}]}